Easiest reactions found, calculated (gas phase, electronic energies; products apart; closed-shell steps only; from a machine-learned potential)

**O=C(CCC(=O)c1ccccc1)OC(F)(F)F**
  OC1(c2ccccc2)CC=C(OC(F)(F)F)O1   energy change 24.3 ± 1.2 kcal/mol, Ea = 49.0 ± 1.2 kcal/mol

**CS(=O)C(=O)CCC(=O)[Si](C)(C)C**
  CSO.C[Si](C)(C)C(=O)CC=C=O   energy change 25.3 ± 0.9 kcal/mol, Ea = 35.9 ± 0.9 kcal/mol
  CS(=O)C1=CCC(O)([Si](C)(C)C)O1   energy change 9.7 ± 0.9 kcal/mol, Ea = 39.6 ± 0.9 kcal/mol
  CSO[Si](C)(C)C(=O)CCC(C)=O   energy change -32.5 ± 0.9 kcal/mol, Ea = 62.4 ± 1.1 kcal/mol

**COc1ccc(C(=O)CCC(=O)C(F)F)cc1**
  C=CC(=O)c1ccc(OC)cc1.O=CC(F)F   energy change 33.7 ± 1.2 kcal/mol, Ea = 90.0 ± 2.4 kcal/mol

**O=C(CCC(=O)[N+](=O)[O-])C1CO1**
  O=NOC(=O)CCC(=O)C1CO1   energy change -11.5 ± 0.8 kcal/mol, Ea = 30.7 ± 0.8 kcal/mol
  O=C=CCC(=O)C1CO1.O=NO   energy change 21.9 ± 0.8 kcal/mol, Ea = 43.2 ± 0.8 kcal/mol
  O=C1CCC(=O)[N+](=O)OC1C[O-]   energy change 43.9 ± 2.2 kcal/mol, Ea = 57.9 ± 2.2 kcal/mol

**NC(=O)CCC(=O)S**
  NC(=O)CCC(O)=S   energy change 3.7 ± 0.6 kcal/mol, Ea = 32.4 ± 0.6 kcal/mol
  NC1(O)CC=C(S)O1   energy change 27.4 ± 0.6 kcal/mol, Ea = 42.5 ± 0.6 kcal/mol
  N=C(O)CCC(=O)S   energy change 12.8 ± 0.6 kcal/mol, Ea = 48.7 ± 0.6 kcal/mol
  NC1=CCC(O)(S)O1   energy change 29.3 ± 0.6 kcal/mol, Ea = 55.9 ± 0.6 kcal/mol
  CCC(N)=O.O=C=S   energy change -5.4 ± 0.6 kcal/mol, Ea = 71.8 ± 0.6 kcal/mol
  NC(=O)C/C=C(/O)S   energy change 17.9 ± 0.6 kcal/mol, Ea = 72.6 ± 0.6 kcal/mol
  N/C(O)=C/CC(=O)S   energy change 20.7 ± 0.6 kcal/mol, Ea = 73.1 ± 0.6 kcal/mol
  CCC(=O)S.N=C=O   energy change 16.6 ± 0.6 kcal/mol, Ea = 87.3 ± 0.6 kcal/mol

**C#CC(=O)CCC=O**
  C#CC1=CCC(O)O1   energy change 2.4 ± 0.3 kcal/mol, Ea = 45.4 ± 0.3 kcal/mol
  C#CC1(O)CC=CO1   energy change 7.0 ± 0.3 kcal/mol, Ea = 46.3 ± 0.4 kcal/mol
  C=C1C(=O)CC1C=O   energy change -11.7 ± 0.3 kcal/mol, Ea = 58.3 ± 2.0 kcal/mol
  C1=COC2CCC=1O2   energy change 40.3 ± 0.4 kcal/mol, Ea = 58.6 ± 0.3 kcal/mol
  C#C/C(O)=C\CC=O   energy change 9.2 ± 0.3 kcal/mol, Ea = 69.8 ± 0.3 kcal/mol
  C=C1C(=O)CCC1=O   energy change -39.0 ± 0.3 kcal/mol, Ea = 71.2 ± 0.3 kcal/mol
  C#CC(=O)C/C=C/O   energy change 9.8 ± 0.3 kcal/mol, Ea = 71.5 ± 0.3 kcal/mol
  C#C/C(O)=C/CC=O   energy change 7.6 ± 0.3 kcal/mol, Ea = 73.5 ± 0.3 kcal/mol

**CSC(=O)CCC(=O)[SiH3]**
  CSC1(O)CC=C([SiH3])O1   energy change 10.9 ± 0.7 kcal/mol, Ea = 44.4 ± 0.6 kcal/mol
  CSC1CCC(=O)[SiH2]O1   energy change -25.6 ± 0.6 kcal/mol, Ea = 44.5 ± 0.7 kcal/mol
  CSC1=CCC(O)([SiH3])O1   energy change 15.6 ± 0.7 kcal/mol, Ea = 45.3 ± 0.6 kcal/mol
  CS[SiH2]C(=O)CCC=O   energy change -9.6 ± 0.6 kcal/mol, Ea = 51.9 ± 0.7 kcal/mol
  CSC(=O)CCC(O)=[SiH2]   energy change 24.9 ± 0.6 kcal/mol, Ea = 58.3 ± 0.7 kcal/mol
  CSC(=O)C/C=C(\O)[SiH3]   energy change 1.9 ± 0.6 kcal/mol, Ea = 68.0 ± 0.7 kcal/mol
  C=S.O=CCCC(=O)[SiH3]   energy change 40.0 ± 0.6 kcal/mol, Ea = 121.6 ± 0.6 kcal/mol

**C=C(C)C(=O)CCC(=O)Cl**
  C=C(C)C(=O)CC=C=O.Cl   energy change 31.3 ± 0.7 kcal/mol, Ea = 52.5 ± 0.7 kcal/mol
  CC1(C)OC(Cl)=CCC1=O   energy change 8.4 ± 0.7 kcal/mol, Ea = 54.6 ± 0.7 kcal/mol
  C=C(C)C1=CCC(O)(Cl)O1   energy change 11.5 ± 0.7 kcal/mol, Ea = 55.9 ± 0.7 kcal/mol
  CC1COC(Cl)=CCC1=O   energy change 15.4 ± 0.7 kcal/mol, Ea = 59.9 ± 0.7 kcal/mol
  CC1=C2CCC(Cl)(OC1)O2   energy change 38.9 ± 0.7 kcal/mol, Ea = 62.7 ± 0.7 kcal/mol
  C=C1COC(Cl)CCC1=O   energy change 14.5 ± 0.7 kcal/mol, Ea = 70.1 ± 0.7 kcal/mol